Calculated reactions (electronic energies, gas phase; relative to separate molecules; closed-shell steps only)

CP(C)[CH3:3].OB(O)C[N:2]=[CH2:1]>>CP(C)[CH2:3][CH2:1][NH:2]CB(O)O
broken C3–H4; formed C1–C3, N2–H4
ΔE = -15.3 ± 0.7 kcal/mol; Ea = 93.0 ± 0.7 kcal/mol

* * *

c1cc[cH:4]c([CH2:3][CH2:2]N=[CH2:1])c1>>C1=CC(=[CH2:3])[CH:4]([CH2:1]N=[CH2:2])C=C1
broken C2–C3; formed C1–C4
ΔE = 30.5 ± 0.7 kcal/mol; Ea = 45.4 ± 0.7 kcal/mol

c1cc[cH:4]c([CH2:3]C[N:2]=[CH2:1])c1>>C1=CC2=[CH:3]C[NH:2][CH2:1][CH:4]2C=C1
broken C3–H5; formed C1–C4, N2–H5
ΔE = 14.5 ± 0.7 kcal/mol; Ea = 59.9 ± 0.7 kcal/mol

c1cc[cH:4][c:3](C[CH2:2]N=[CH2:1])c1>>C1=C[C@@H:3]2C[CH:2]=N[CH2:1][C@H:4]2C=C1
broken C2–H5; formed C1–C4, C3–H5
ΔE = 12.8 ± 0.7 kcal/mol; Ea = 83.4 ± 0.8 kcal/mol

* * *

Clc1ccc([CH2:1]/N=C\c2ccnc[cH:2]2)cc1>>Clc1ccc(/[CH:1]=N/C=C2/C=CN=C[CH2:2]2)cc1
broken C1–H3; formed C2–H3
ΔE = 15.4 ± 1.1 kcal/mol; Ea = 66.3 ± 2.3 kcal/mol

* * *

CS(=O)(=O)C[N:2]=[CH2:1].OC([CH3:3])=[O:4]>>CS(=O)(=O)C[NH:2][CH2:1][O:4]C(O)=[CH2:3]
broken C3–H5; formed C1–O4, N2–H5
ΔE = 12.9 ± 0.8 kcal/mol; Ea = 40.0 ± 0.8 kcal/mol

CS(=O)(=O)[CH2:2]N=[CH2:1].C[C:3](O)=[O:4]>>CS(=O)(=O)/[CH:2]=N\[CH2:1][C:3](C)(O)[OH:4]
broken C2–H5; formed C1–C3, H5–O4
ΔE = 5.5 ± 0.8 kcal/mol; Ea = 45.0 ± 0.8 kcal/mol

C=N[CH2:1]S(C)(=O)=[O:2].C[C:3](O)=[O:4]>>C=N[CH:1]=S(C)(=O)[O:2][C:3](C)(O)[OH:4]
broken C1–H5; formed O2–C3, H5–O4
ΔE = 42.8 ± 0.8 kcal/mol; Ea = 49.2 ± 0.8 kcal/mol